Isomers, calculated energies in kcal/mol (gas phase, no zero-point energy; best shapes found; ±0.6 kcal/mol)

| isomer | energy |
|---|---|
| C/N=C(/N)C=N | 0.0 |
| C=N/C(N)=C\N | 7.5 |
| [CH]/N=C(/N)CN | 39.9 |

| isomer | energy |
|---|---|
| CCC(C#N)C(=O)F | 0.0 |
| CCc1cnc(F)o1 | 10.9 |
| O=C(F)/N=C\C1CC1 | 22.0 |
| CCC=C=NC(=O)F | 26.7 |
| CCC#CNC(=O)F | 28.9 |
| CCC#C/N=C(\O)F | 42.5 |
| CC1C=C1/N=C(\O)F | 60.2 |

| isomer | energy |
|---|---|
| C=C(C#CC)C(C)=O | 0.0 |
| CC#CC1=C(C)OC1 | 23.4 |
| C=C=C(C#CC)CO | 30.9 |
| CC#C[C@@]12CO[C@@H]1C2 | 41.2 |

| isomer | energy |
|---|---|
| C[Si](C)(C)CC(=N)C#N | 0.0 |
| C=C=C=NN[Si](C)(C)C | 49.7 |
| C[Si](C)(C)CC#CN=N | 62.0 |